Calculated reactions (gas phase, no zero-point energy; closed-shell steps only; ±0.02 eV)

reaction, barrier (eV)
CONCC(C)(C)N -> CC(C)(N)C=N.CO | 2.52
CONCC(C)(C)N -> C=C(C)CNOC.N | 3.25